Calculated reactions, lowest barriers found (electronic energies, gas phase; products apart; ±0.7 kcal/mol)

**C=NC(C)(N)CCSCCl**
1. C/N=C(\C)N.C=CSCCl; Ea = 52.9 kcal/mol   ΔE 15.2 kcal/mol
2. C/C(N)=C\CSCCl.C=N; Ea = 65.1 kcal/mol   ΔE 17.1 kcal/mol
3. C=N/C(C)=C/CSCCl.N; Ea = 68.1 kcal/mol   ΔE 13.6 kcal/mol
4. C=NC(=C)CCSCCl.N; Ea = 71.8 kcal/mol   ΔE 17.3 kcal/mol
5. C.C=NC(=N)CCSCCl; Ea = 104.5 kcal/mol   ΔE 13.3 kcal/mol